Substituent effects on [R]NC(=S)NCC=C ([1,3] hydrogen shift), calculated (gas phase, no zero-point energy; closed-shell steps only; lowest routes found; ±3 kJ/mol)

R = chloromethyl: C=CCNC(=S)NCCl → C=CC/N=C(\[S-])[NH2+]CCl

R,barrier / kJ/mol,reaction energy / kJ/mol
acetamido,189,96
isopropenyl,201,125
H,197,121
2-hydroxyethyl,184,88
chloromethyl,200,124